Computed reactions and their energies (gas phase, no zero-point energy; reactants and products apart; closed-shell steps only; ±3 kJ/mol)

C=N/C(=C/C)OC(=O)F

| product | reaction energy (kJ/mol) |
|---|---|
| CC=C=NCOC(=O)F | 30 |
| CC=C=NCF.O=C=O | -10 |
| C=CC(=O)N=C.O=CF | 64 |
| C=C/C(=N/C)OC(=O)F | -15 |

---

F[B-](F)(F)/[O+]=C/Cc1ccco1

| product | reaction energy (kJ/mol) |
|---|---|
| F[B-](F)(F)[O+]1C=C[C@@H]2OC=C[C@@H]21 | 54 |

---

C/C=C\C#CCl.Cl[C@H]1[C@H]2C[C@@H]12

| product | reaction energy (kJ/mol) |
|---|---|
| C[C@@H](C=C=CCl)[C@]12C[C@H]1[C@H]2Cl | -120 |
| C[C@@H]1[C@H]2[C@@H](Cl)[C@H]2C[C@@H]1C#CCl | -222 |
| CCC=C=C(Cl)[C@@]1(Cl)[C@@H]2C[C@@H]21 | -117 |

---

C1=CP2CN2C1.CN[SiH](C)N

| product | reaction energy (kJ/mol) |
|---|---|
| CN[Si@@H](C)N[C@@H]1CN2CP2C1 | -59 |
| CN([C@@H]1CCN2CP12)[Si@H](C)N | -66 |
| CN[Si@@H](C)N[C@@H]1CCN2CP12 | -57 |

---

C=C(F)SCC(C)=O

| product | reaction energy (kJ/mol) |
|---|---|
| C=C(C)OCC(F)=S | 49 |
| C/C([O-])=C/[S+]=C(\C)F | 105 |
| C=C1CSC(F)CO1 | 11 |
| C#CSCC(C)=O.F | 109 |
| C/C([O-])=C/[S+]1CC1F | 162 |

---

C=C(CC)CCCC(C)NC

| product | reaction energy (kJ/mol) |
|---|---|
| C=CCCCC(=C)CC.CN | 83 |

---

C#C/C(Cl)=C(\C)F

| product | reaction energy (kJ/mol) |
|---|---|
| C=C=C(Cl)C(=C)F | 5 |
| CC(F)=C=C=CCl | 40 |
| C#C[C@@]1(Cl)C[C@H]1F | 68 |
| C#CC(Cl)=C=C.F | 127 |
| C/C(F)=C1C=C\1Cl | 118 |
| C#C/C(C)=C(/F)Cl | 3 |

---

CCC(C)C#CC(=O)C(=N)O

| product | reaction energy (kJ/mol) |
|---|---|
| CCC(C)C#CC(=O)C(N)=O | -57 |
| C=C.CC=C=CC(=O)C(=N)O | 97 |
| CCC(C)C#CC(=O)C#N.O | 64 |
| CCC(C)/C=C1/N=C(O)C1=O | -7 |